Hydrogen transfer between molecules, calculated reaction energy and barrier (gas phase, no zero-point energy; relative to separate molecules; products in contact; closed-shell steps only)

reaction energy, barrier in eV
CC1CSS1.S=C=C1SC1S → CC1C=[S+]S1.[S-]/C=C1\SC1S: +1.19 ± 0.09, 1.49 ± 0.09
C#[N+][O-].O=C=NCC(=O)O → C=[N+]=O.O=C=N/C=C(\[O-])O: +1.23 ± 0.09, 1.64 ± 0.03
C=CN(C)C.O=C=NCCCl → C=C=[N+](C)C.[O-]/C=N\CCCl: +2.28 ± 0.03, 2.69 ± 0.03
C/C(Br)=C1\NP1.C=C1CCC1=S → C/C(Br)=C1\[N+]#[PH]1.CC1=C([S-])CC1: +0.87 ± 0.09, 1.78 ± 0.09
Cl.O=C=NC[N+](=O)[O-] → O=C=NC[N+](=O)O.[Cl-]: +1.18 ± 0.02, 1.27 ± 0.02